Calculated reaction energies (electronic energies, gas phase; products apart; machine-learned potential)

# CCOC(C)[S+]1[BH2-]S1

| product | reaction energy (kJ/mol) |
|---|---|
| C=COCC.[BH2-]1S[SH+]1 | +122 ± 2 |
| CCOC(C)SBS | -103 ± 2 |
| CCO/C(C)=[S+]/[BH2-]S | +2 ± 2 |
| CC.CC(=O)[S+]1[BH2-]S1 | +9 ± 2 |


# C[C@H](Cl)[C@@H]1S[C@]12NO2

| product | reaction energy (kJ/mol) |
|---|---|
| C[C@H](Cl)[C@@H]1SNC1=O | -250 ± 2 |
| C[C@H](Cl)[C@H]1ONC1=S | -52 ± 2 |
| C[C@H](Cl)[C@H]1NOC1=S | -73 ± 2 |


# NCC#COC1SCS1

| product | reaction energy (kJ/mol) |
|---|---|
| C=S.NCC#COC=S | +102 ± 3 |
| [CH2-][S+]1SC1OC#CCN | +138 ± 3 |
| [C-]1=C(OC2SCS2)[NH2+]C1 | +178 ± 3 |


# CC(=O)O/C=C/CS

| product | reaction energy (kJ/mol) |
|---|---|
| C=COC(C)=O.C=S | +116 ± 2 |
| CC(=O)/[O+]=C\CC[S-] | +197 ± 9 |
| CC(=O)C(C=O)CS | +8 ± 2 |
| C#CCS.CC(=O)O | +120 ± 2 |
| C=C=O.O=CCCS | +118 ± 2 |
| C=C=O.O/C=C/CS | +154 ± 2 |
| C=C(O)O/C=C/CS | +114 ± 2 |


# CN(C)/C=C/CS

| product | reaction energy (kJ/mol) |
|---|---|
| C=CC(S)N(C)C | +24 ± 2 |
| CN(C)C1CCS1 | -4 ± 2 |
| CN(C)CC1CS1 | +8 ± 2 |


# C[SiH2]C(C)C(N)=O

| product | reaction energy (kJ/mol) |
|---|---|
| C/C=C(/N)O[SiH2]C | +5 ± 2 |
| CC=C=O.C[SiH2]N | +114 ± 2 |
| C[SiH2]C(C)C(=N)O | +49 ± 2 |
| C[SiH2]/C(C)=C(/N)O | +88 ± 2 |
| C[SiH2]C(C)=C=O.N | +129 ± 2 |